Retro-[4+2] cycloaddition, calculated reaction energy (electronic energies, gas phase; products apart; closed-shell steps only; from a machine-learned potential)

(reaction energy; kJ/mol)
CO[C@@H]1C=CN[C@H](F)P1O>>CO/C=C/C=N.O/P=C/F  +177 ± 3
OC1=CCCCS1>>C=C.C=CC(O)=S  +125 ± 2
CC1=C=CNC(C)(ON)S1>>C#CC(C)=S.CC(=N)ON  +26 ± 3
C1=CNCCN=1>>C=C.N#CC=N  -79 ± 2
CC1N=CCOC1=S>>C=C/N=C\C.O=C=S  -18 ± 2
CC1=COCC/C1=C\C(N)S>>C=C.CC(=C=CC(N)S)C=O  +182 ± 3
CC1=NCC=CC1(C)C>>C=CC=C(C)C.CC#N  +73 ± 3
CC1N=CCOC1=S>>C=C/N=C/C.O=C=S  -33 ± 2
O=NC1=CCCCO1>>C=C.C=CC(=O)N=O  +146 ± 9
O=C1C=C=C(F)CN1>>C#CC(=C)F.N=C=O  -6 ± 2